[1,3] hydrogen shift: 10 computed examples (gas phase, electronic energies; closed-shell steps only; from a machine-learned potential)

(barrier, reaction energy; kcal/mol)
C[C+](C)CC1CC1>>CC(C)C[C+]1CC1  21.8 ± 0.3  20.9 ± 0.3
C[C@@]1(CS)OC[C@@H](O)NC1=O>>C[C@@]1(CS)OC[C@@H](O)N=C1O  46.7 ± 0.8  12.6 ± 0.8
C/C=C\C(S)=C=NC>>C/C=C\C(=S)/C=N/C  49.8 ± 2.1  -11.8 ± 0.6
C=CC(=C=S)NCC>>C=C/C(C=S)=N\CC  51.8 ± 2.1  -6.1 ± 0.6
CSC(Cl)N(N)C(S)S>>CSC(Cl)N([NH3+])[C-](S)S  61.4 ± 0.6  55.7 ± 0.7
C[BH-]1[OH+]CC(=O)C1C>>C[BH-]1[OH+]C=C(O)C1C  70.2 ± 0.6  13.7 ± 0.6
C=CC(=O)C(=N)C(C)N>>C=CC(=O)/C(N)=C(/C)N  71.3 ± 0.7  -5.5 ± 0.6
C[C@H](C=O)[C@@H](C)N=O>>C/C(=C\O)C(C)N=O  72.5 ± 0.6  6.2 ± 0.6
C/C(=N\O)OC(C)(Cl)Br>>C[C@@H](N=O)O[C@@](C)(Cl)Br  80.3 ± 0.6  15.7 ± 0.6
C[BH2-]OC(=[NH2+])CC(F)(F)F>>C[BH2-]O/C([NH3+])=C/C(F)(F)F  85.4 ± 0.7  34.0 ± 0.7